Isomers, calculated energies in kcal/mol (gas phase, electronic energies; best shapes found; ±0.6 kcal/mol)

C=C1C=N[C@@](F)([C@@H]2CN2C)C1  0.0
C#CCC(F)(CCN=C)N=C  24.3
C=C=CC/N=C(\F)C1CN1C  33.2
C#CC[C@@](F)(N=C)[C@@H]1CN1C  37.5
CN1C[C@H]1[C@@]1(F)C=C=CCN1  48.8

CC1CNCC([SiH2][SiH3])=N1  0.0
C=NCC(/N=C/C)[SiH2][SiH3]  15.4
C=CCNCC(=N)[SiH2][SiH3]  19.6
C=NC/C(=N\CC)[SiH2][SiH3]  20.4
CC1=N[C-]([SiH2][SiH3])C[NH2+]C1  46.7

O[C@H](Cl)[C@H]1CC(Br)=N[SiH2]1  0.0
[SiH3]O/N=C(/Br)C/C=C/Cl  49.4
[SiH3][C@@H]1CC(Br)=NO[C@@H]1Cl  57.9
O/N=C(/Br)C/C([SiH3])=C\Cl  66.4
O=NC(Br)C/C([SiH3])=C\Cl  82.9

N#COC1=CCPNC1  0.0
N=C1OC2=CCPN1C2  20.8
N#CO/C(=C/C=P)CN  21.6
[C]1NP2CC=C(CN2)O1  27.8